Calculated barriers (gas phase, no zero-point energy; relative to separate molecules; ±0.9 kcal/mol)

{"reactant": "N=COC(F)(F)F.c1cc[nH]c1", "reactions_kcal_mol": [{"product": "N[C@@H](OC(F)(F)F)[C@@H]1C=CN=C1", "barrier": 40, "type": "addition"}, {"product": "FC(F)(F)OCNC1C=CN=C1", "barrier": 69, "type": "addition"}, {"product": "FC(F)(F)c1ccc[nH]1.N=CO", "barrier": 94}]}